Hydrogen transfer between molecules: 6 computed examples (gas phase, no zero-point energy; relative to separate molecules; products in contact; from a machine-learned potential, ±9 kJ/mol)

(barrier, reaction energy; kJ/mol)
- O=[O+][O-].S=C=NCOc1ccccc1 → [O-]OO.[S+]#C/N=C/Oc1ccccc1: 91, 37
- CC(C)CN=C=S.O=[O+][O-] → CC(C)/C=N/C#[S+].[O-]OO: 87, 43
- O=[O+][O-].S=C=NCS → [O-]OO.[S+]#C/N=C\S: 87, 17
- BrC1ONCS1.ON=C=C1CC1 → BrC1O[N-]CS1.O[N+]#CC1CC1: 135, 109
- CCN=C=S.O=[O+][O-] → C/C=N/C#[S+].[O-]OO: 86, 41
- O=[O+][O-].OCCN=C=S → OC/C=N/C#[S+].[O-]OO: 104, 26